Loss of ammonia: 6 computed examples (gas phase, electronic energies; products apart; closed-shell steps only; ±0.6 kcal/mol)

reaction energy, barrier in kcal/mol
CNS[C@@H](O)[C@@H](C)N>>C=CC(O)SNC.N  19.2  71.3
CC(/C=C/CN)NS>>C=C/C=C(\C)NS.N  5.9  77.9
NC#CC1=CCC1(N)O>>N.NC#CC1=CCC1=O  6.0  40.5
CC[C@@H](C)[C@H](CN)[SiH2]C>>C=C([SiH2]C)C(C)CC.N  12.0  63.7
C/C(=N\CNN)C(Cl)=C=O>>C/C(=N\C=N)C(Cl)=C=O.N  -15.6  61.5
C/C(N)=C(/C)C(C)N>>C=C/C(C)=C(\C)N.N  11.9  76.5